Easiest reactions found, calculated (gas phase, electronic energies; relative to separate molecules; products apart, ions in contact; ±2 kJ/mol)

# C#COC(C)=O.NC(=O)C(N)=S

| product | barrier (kJ/mol) | reaction energy (kJ/mol) | kind |
|---|---|---|---|
| C#CO.CC(=O)SC(=N)C(N)=O | 101 | +63 |  |
| C=C(OC(=N)C(N)=S)OC(C)=O | 116 | -102 | addition |
| C=C=O.CC(=O)SC(=N)C(N)=O | 175 | -78 |  |
| C=C(OC(C)=O)SC(=N)C(N)=O | 191 | -143 | addition |
| CC(=O)O[C]COC(=N)C(N)=S | 217 | +117 | addition |

# C=C1CNC1=C.COC(O)(F)Br

| product | barrier (kJ/mol) | reaction energy (kJ/mol) | kind |
|---|---|---|---|
| C=C1CNC1(C)Br.COC(=O)F | 27 | -118 |  |
| C=C1C[NH+]=C1C.COC(=O)F.[Br-] | 326 | -129 | loss of bromide |

# C=CNCOC(C)N

| product | barrier (kJ/mol) | reaction energy (kJ/mol) | kind |
|---|---|---|---|
| C=CNCO.CC=N | 220 | +63 |  |
| C=CN.C=CNCO | 244 | +76 |  |
| C=CN=C.CC(N)O | 253 | +69 |  |
| C/C=N/COC(C)N | 279 | -13 | [1,3] hydrogen shift |
| CC1NCCNCO1 | 284 | -29 |  |
| C=CNCOC=C.N | 316 | +82 | loss of ammonia |

# CCC(F)S[SiH2]C

| product | barrier (kJ/mol) | reaction energy (kJ/mol) | kind |
|---|---|---|---|
| CCC=S.C[SiH2]F | 142 | -23 |  |
| C/C=C/S[SiH2]C.F | 231 | +55 | loss of hydrogen fluoride |
| CC/C=[S+]/[SiH-]C.F | 271 | +227 | loss of hydrogen fluoride |
| C[Si@H]1CC[C@H](F)S1.[H][H] | 332 | +38 | loss of hydrogen |
| C[SiH2][C@H](C)[C@@H](F)S | 372 | +75 |  |
| C[SiH2]SC(C)CF | 384 | +9 |  |
| C[SiH2]SCC(C)F | 404 | -4 |  |